Lowest calculated barriers found (gas phase, electronic energies; products apart; closed-shell steps only; machine-learned potential)

N=C1N=CCC1(N)O

| product | barrier (kcal/mol) | reaction energy (kcal/mol) | kind |
|---|---|---|---|
| N.N=C1N=CCC1=O | 43 ± 1 | 15 ± 1 | loss of ammonia |
| N=C1[N-]C=CC1([NH3+])O | 54 ± 1 | 33 ± 1 | [1,3] hydrogen shift |
| N=C1CC=NC1=N.O | 61 ± 1 | 17 ± 1 | loss of water |
| N#CC(N)(O)CC=N | 70 ± 1 | 11 ± 1 |  |

CC(=O)O[C@@H]1CC[C@@H](CC(=O)O)C1

| product | barrier (kcal/mol) | reaction energy (kcal/mol) | kind |
|---|---|---|---|
| CC(=O)O.O=C(O)CC1C=CCC1 | 48 ± 1 | 16 ± 1 | loss of acetic acid |
| C=C(O)O[C@@H]1CC[C@@H](CC(=O)O)C1 | 74 ± 1 | 26 ± 1 | [1,3] hydrogen shift |
| C=C=O.O=C(O)C[C@@H]1CC[C@@H](O)C1 | 77 ± 1 | 41 ± 1 | loss of ketene |
| CO[C@@H]1CC[C@@H](CC(=O)O)C1.[C-]#[O+] | 113 ± 1 | 30 ± 1 | loss of carbon monoxide |

N/C(OC(=O)S)=C(\O)F

| product | barrier (kcal/mol) | reaction energy (kcal/mol) | kind |
|---|---|---|---|
| N/C(O)=C(\O)F.O=C=S | 39 ± 1 | -3 ± 1 |  |
| N/C(OC(O)=S)=C(\O)F | 41 ± 1 | 7 ± 1 | [1,3] hydrogen shift |
| F.NC(=C=O)OC(=O)S | 58 ± 1 | 20 ± 1 | loss of hydrogen fluoride |

B[C@@H]1N[C@H](N)N(C)N1

| product | barrier (kcal/mol) | reaction energy (kcal/mol) | kind |
|---|---|---|---|
| [BH3-][N+]1=CNC(N)N1C | 23 ± 1 | -24 ± 1 |  |
| CN1NCBNC1N | 25 ± 1 | -50 ± 1 |  |
| CN1N[C@@H]2[BH2-]N2[C@@H]1[NH3+] | 40 ± 1 | 16 ± 1 |  |
| [BH2-]=C1NC(N)[NH+](C)N1 | 48 ± 1 | 24 ± 1 | hydrogen shift |

CC(=C=O)C(C)(C)CC(O)Cl

| product | barrier (kcal/mol) | reaction energy (kcal/mol) | kind |
|---|---|---|---|
| CC(=C=O)C(C)(C)CC=O.Cl | 33 ± 1 | 11 ± 1 | loss of hydrogen chloride |
| CC1(C)[C@@H]([C@H](O)Cl)[C@@]1(C)C=O | 59 ± 2 | 3 ± 1 |  |
| C=C(C)CC(O)Cl.CC#CO | 69 ± 1 | 52 ± 1 |  |
| CC(=C=O)C(C)(C)C(O)CCl | 73 ± 1 | 1 ± 1 |  |
| CC(=C=O)C(C)(C)/C=C/Cl.O | 78 ± 1 | 16 ± 1 | loss of water |
| CC(=C=O)C(C)(C)C.O=CCl | 90 ± 1 | 11 ± 1 |  |

C=C=C(OCO)/C(C)=C/C

| product | barrier (kcal/mol) | reaction energy (kcal/mol) | kind |
|---|---|---|---|
| C=CC(=O)/C(C)=C/C.C=O | 29 ± 1 | -8 ± 1 | loss of formaldehyde |
| C=C1C(OCO)=C(C)C1C | 34 ± 1 | -6 ± 1 | ring closure (ring of 4) |
| CC#C/C(C)=C/C.O=CO | 46 ± 1 | -12 ± 1 | loss of formic acid |
| C=C=C1OCO[C@@H](C)[C@@H]1C | 70 ± 1 | -8 ± 1 |  |
| C=C/C(C)=C(\C=C)OCO | 71 ± 1 | -13 ± 1 | [1,5] hydrogen shift |

C=N[C@@]1(C)C[C@@]1(N)OCC

| product | barrier (kcal/mol) | reaction energy (kcal/mol) | kind |
|---|---|---|---|
| C=NC(C)(C)C(=N)OCC | 53 ± 1 | -23 ± 1 |  |
| C=NC1(C)CC1=N.CCO | 67 ± 1 | 27 ± 1 | loss of ethanol |
| C=C.C=N[C@@]1(C)C[C@@]1(N)O | 72 ± 1 | 14 ± 1 | loss of ethylene |

CO/C(NO)=C(\O)F

| product | barrier (kcal/mol) | reaction energy (kcal/mol) | kind |
|---|---|---|---|
| COC(=N)C(O)(O)F | 34 ± 1 | -65 ± 1 | [1,3] shift of a group |
| CC(O)(F)C(=O)NO | 51 ± 2 | -45 ± 1 | [1,3] shift of a group |
| COC(=C=O)NO.F | 56 ± 1 | 20 ± 1 | loss of hydrogen fluoride |

CB1SCO[C@@H](C)[C@@H]1S

| product | barrier (kcal/mol) | reaction energy (kcal/mol) | kind |
|---|---|---|---|
| C/C=C/S.CB1OCS1 | 43 ± 1 | 5 ± 1 |  |
| C=S.CB1O[C@@H](C)[C@@H]1S | 49 ± 1 | 27 ± 1 |  |
| C/C=C(\S)B(C)SCO | 60 ± 1 | 12 ± 1 |  |
| C=CC(S)B(C)SCO | 73 ± 1 | 17 ± 1 |  |

N[C@@H]1N[C@@]1(CF)SF

| product | barrier (kcal/mol) | reaction energy (kcal/mol) | kind |
|---|---|---|---|
| N=C(CF)C(N)SF | 37 ± 1 | -17 ± 1 |  |
| N=C[NH2+][C-](CF)SF | 62 ± 1 | 14 ± 1 |  |
| N=CC(N)(CF)SF | 81 ± 1 | -14 ± 1 |  |

NC(=O)[C@@H]1CC[C@H](c2cccs2)C1

| product | barrier (kcal/mol) | reaction energy (kcal/mol) | kind |
|---|---|---|---|
| N=C(O)[C@@H]1CC[C@H](c2cccs2)C1 | 46 ± 1 | 11 ± 1 | [1,3] hydrogen shift |
| N=C=O.c1csc(C2CCCC2)c1 | 102 ± 1 | 18 ± 1 | loss of isocyanic acid |

N#CC1CCCC1

| product | barrier (kcal/mol) | reaction energy (kcal/mol) | kind |
|---|---|---|---|
| C=CCCC=C=N | 89 ± 1 | 44 ± 1 |  |
| C1=CCCC1.[C-]#[NH+] | 91 ± 1 | 45 ± 1 |  |
| [C]1N[C@@H]2CC[C@H]1C2 | 96 ± 1 | 45 ± 1 |  |
| N=C1[C@H]2CCC[C@@H]12 | 111 ± 1 | 36 ± 1 |  |